[1,3] hydrogen shift: 10 computed examples (electronic energies, gas phase; closed-shell steps only)

(barrier; kcal/mol)
CC/C=C/C(CF)C(=O)[SiH3] | CC/C=C/C(CF)C(O)=[SiH2] | 62.7 ± 0.7
CS(=O)(=O)CC(=O)CO | C=S(=O)(O)CC(=O)CO | 64.8 ± 0.6
O=C(CO)CB(O)O | OC/C(O)=C/B(O)O | 66.4 ± 0.6
CC(CC=O)N=O | C/C(CC=O)=N\O | 67.3 ± 0.5
O=C(CO)CC1CCC1 | O/C=C(/O)CC1CCC1 | 71.5 ± 0.4
COCC(O)C(=O)CF | COC/C(O)=C(\O)CF | 71.7 ± 0.6
CC(=O)CCC(=O)C(O)C(F)(F)F | CC(=O)C/C=C(\O)C(O)C(F)(F)F | 73.3 ± 0.9
COC(O)C(=O)CCF | COC(O)/C(O)=C\CF | 74.2 ± 0.7
O=C(O)CCC(=O)C(O)CCl | O=C(CC=C(O)O)C(O)CCl | 75.4 ± 0.8
NNC(=S)Cl | N=[NH+]C([S-])Cl | 88.9 ± 2.0